Isomers, calculated energies in kcal/mol (electronic energies, gas phase; best shapes found; ±0.8 kcal/mol)

CC#C[C@]1(C)NSN=C[C@@H]1C  0.0
CC#C/C(C)=N/S/N=C\CC  13.0
C=C=C=C(C)C(C)/C=N\SN  22.4
CC#CC(C)N=S=N/C=C\C  32.2